Calculated start, saddle point and product (gas phase, electronic energies; ±3 kJ/mol)

C=CC1CC2=C1CC=N2 → C=C/C=C1\CC=NC1=C (ring opening)

18
reactant, positions in Å
C -2.71 1.22 0.89
C -1.63 0.98 0.14
C -0.30 0.57 0.67
C 0.93 1.42 0.13
C 1.39 0.11 -0.46
C 0.38 -0.62 -0.02
C 0.60 -2.03 -0.45
C 1.93 -1.81 -1.19
N 2.38 -0.60 -1.19
H -2.67 1.12 1.97
H -3.65 1.52 0.45
H -1.70 1.08 -0.94
H -0.33 0.51 1.76
H 0.65 2.20 -0.57
H 1.55 1.85 0.92
H 0.73 -2.74 0.36
H -0.16 -2.43 -1.12
H 2.47 -2.60 -1.68

18
transition state, 109 kJ/mol above the reactant
C -2.74 1.18 1.21
C -1.91 0.57 0.35
C -0.51 0.33 0.62
C 1.22 1.55 0.02
C 1.48 0.19 -0.35
C 0.35 -0.51 -0.20
C 0.56 -1.87 -0.78
C 2.03 -1.73 -1.14
N 2.56 -0.58 -0.88
H -2.39 1.53 2.17
H -3.78 1.36 0.96
H -2.29 0.25 -0.61
H -0.19 0.49 1.64
H 0.56 2.12 -0.61
H 1.92 2.14 0.61
H 0.39 -2.69 -0.08
H -0.03 -2.09 -1.68
H 2.61 -2.51 -1.60

18
product, -129 kJ/mol relative to the reactant
C -3.18 0.43 0.91
C -2.09 -0.11 0.35
C -0.77 0.47 0.44
C 2.15 1.60 0.49
C 1.70 0.47 -0.06
C 0.33 -0.06 -0.12
C 0.41 -1.33 -0.94
C 1.89 -1.40 -1.19
N 2.59 -0.43 -0.72
H -3.12 1.35 1.47
H -4.15 -0.03 0.82
H -2.19 -1.04 -0.21
H -0.68 1.39 1.01
H 1.48 2.29 0.98
H 3.21 1.84 0.45
H 0.05 -2.21 -0.40
H -0.15 -1.27 -1.88
H 2.37 -2.20 -1.74

Bond lengths, start to saddle to product (Å; atoms in order): C3-C4 1.59, 2.20, 3.14